Calculated reaction energies (electronic energies, gas phase; products apart; closed-shell steps only; machine-learned potential, ±3 kJ/mol)

Reactant: CC(O)C(=O)/C(O)=C/F
Product: C[C@H]1O[C@@]1(O)/C(O)=C/F
Reaction energy: 82 kJ/mol

Reactant: CC(O)C(=O)/C(O)=C/F
Product: C/C(O)=C(/O)C(=O)CF
Reaction energy: -16 kJ/mol

Reactant: CC(O)C(=O)/C(O)=C/F
Product: C[C@H](O)/C(O)=C1/O[C@H]1F
Reaction energy: 137 kJ/mol

Reactant: CC(O)C(=O)/C(O)=C/F
Product: O=C1[C@H](O)C[C@]1(O)CF
Reaction energy: 41 kJ/mol

Reactant: CC(O)C(=O)/C(O)=C/F
Product: CC=O.O/C=C\F.[C-]#[O+]
Reaction energy: 94 kJ/mol

Reactant: CC(O)C(=O)/C(O)=C/F
Product: C/C(O)=C(O)/C(O)=C/F
Reaction energy: 33 kJ/mol

Reactant: CC(O)C(=O)/C(O)=C/F
Product: C=CC(=O)/C(O)=C/F.O
Reaction energy: 51 kJ/mol

Reactant: CC(O)C(=O)/C(O)=C/F
Product: C[C@]1(O)C(=O)[C@H](O)[C@H]1F
Reaction energy: 35 kJ/mol

Reactant: CC(O)C(=O)/C(O)=C/F
Product: CC(O)C=O.O=C=CF
Reaction energy: 157 kJ/mol